Calculated reactions (electronic energies, gas phase; relative to separate molecules; closed-shell steps only)

Reactions of C#CC(C)/C(Cl)=C/C

| product | barrier (kJ/mol) |
|---|---|
| C=C[C@@]1(Cl)C(=C)[C@H]1C | 233 ± 2 |
| C=C=CC.CC#CCl | 323 ± 2 |

* * *

Reactions of C[C@H](O)CP(F)[C@@H](C)O

| product | barrier (kJ/mol) |
|---|---|
| CC(O)C[PH]1(F)OC1C | 185 ± 3 |
| C/C=C\P(F)C(C)O.O | 269 ± 3 |
| C[C@H](O)/C=P/[C@@H](C)O.F | 285 ± 3 |
| C=CP(F)CC(C)O.O | 296 ± 3 |
| CC(O)P(C)F.CC=O | 385 ± 3 |

* * *

Reactions of ON1ON=C2CC[C@@H](F)[C@H]21

| product | barrier (kJ/mol) |
|---|---|
| O=N[C@H]1/C(=N\O)CC[C@H]1F | 145 ± 9 |
| O=N[C@@H]1[C@H](F)CC[C@H]1N=O | 162 ± 3 |
| FC1CCc2nonc21.O | 174 ± 3 |
| O=N[C@@H]1[C@H](F)CC[C@@H]1N=O | 210 ± 3 |
| F.ON1ON=C2CC=CC21 | 278 ± 3 |

* * *

Reactions of C=CC(N)=S.CS[SiH3]

| product | barrier (kJ/mol) |
|---|---|
| C/C=C(/N)S[SiH2]SC | 93 ± 2 |
| CS[SiH2]C/C=C(/N)S | 130 ± 2 |
| CS[SiH2]C(C)C(N)=S | 180 ± 2 |
| CS[SiH2]C/C=C(\N)S | 194 ± 2 |
| N/C(S)=C/CCS[SiH3] | 212 ± 2 |

* * *

Reactions of CCC(C)(C)[S+]1S[BH-]1C

| product | barrier (kJ/mol) |
|---|---|
| CCC(C)(C)SB(C)S | 244 ± 9 |
| CCC(C)(C)SBSC | 289 ± 9 |
| C[BH-]1S[S+]1CC(C)(C)C | 322 ± 3 |

* * *

Reactions of C=C(O)/C(C)=C(/C)NN

| product | barrier (kJ/mol) |
|---|---|
| CC(=N\N)/C(C)=C(\C)O | 83 ± 3 |
| CC(=N)/C(C)=C(/O)CN | 205 ± 9 |
| C[C@@H](NN)[C@@]1(C)CC1=O | 241 ± 3 |
| C=C=C(C)/C(C)=[NH+]/[NH-].O | 281 ± 3 |

* * *

Reactions of C/C(=C/CN)C[SiH3]

| product | barrier (kJ/mol) |
|---|---|
| C=C/C(C)=C\[SiH3].N | 196 ± 2 |
| CC1(CCN)C[SiH2]1 | 232 ± 2 |
| C=C(C)/C=C/N.[SiH4] | 233 ± 2 |
| C=C(C)/C=C\N.[SiH4] | 250 ± 2 |
| C=C(C)C[SiH3].C=N | 317 ± 9 |
| C=CC(=C)C[SiH3].N | 324 ± 2 |
| C/C(=C/[SiH3])CCN | 326 ± 9 |
| C[C@@H](C[SiH3])[C@@H]1CN1 | 350 ± 2 |

* * *

Reactions of C#CN(CC)/N=C(\Cl)N=O

| product | barrier (kJ/mol) |
|---|---|
| C=C.C=C=N/N=C(\Cl)N=O | 228 ± 3 |

* * *

Reactions of CCC(C)(C)SC1=CN1

| product | barrier (kJ/mol) |
|---|---|
| C=C(C)CC.S=C1CN1 | 165 ± 3 |
| CCC(C)C.S=C1C=N1 | 210 ± 9 |
| CC1(C)CCC2(CN2)S1 | 290 ± 3 |
| CCC(C)(C)SC1=NC1 | 323 ± 9 |

* * *

Reactions of CCC(CN)/C(=C/Cl)OC#N

| product | barrier (kJ/mol) |
|---|---|
| CCC(=C=CCl)CN.N=C=O | 202 ± 3 |
| CCC(=C=CCl)CN.N#CO | 281 ± 3 |

* * *

Reactions of C/C=C1/[C@H]2C[C@@H]12

| product | barrier (kJ/mol) |
|---|---|
| C=CC=C=CC | 169 ± 1 |
| C=CC1=CCC1 | 230 ± 1 |
| CC#CC1CC1 | 318 ± 8 |

* * *

Reactions of BrCN1CC1.CCC1=C(P)C1

| product | barrier (kJ/mol) |
|---|---|
| CC[C@@]1(Br)C[C@]1(P)CN1CC1 | 155 ± 4 |
| BrCN1[C]C1.CC[C@@H]1C[C@@H]1P | 262 ± 9 |